Isomers by computed energy, kcal/mol (electronic energies, gas phase; best shapes found; ±0.6 kcal/mol)

| isomer | energy |
|---|---|
| C/C=N/[C@]1(CF)CCC[C@@H]1C | 0 |
| C=CN[C@]1(CF)CCC[C@@H]1C | 5 |
| C/C=C/CC/C(CF)=N\CC | 17 |

| isomer | energy |
|---|---|
| C[C@@H](C=N)[Si@@H](C)O | 0 |
| C[C@H]1CNC[Si@H]1O | 6 |
| C=NC[SiH](O)CC | 14 |

| isomer | energy |
|---|---|
| C=C1CCC(=[SH+])O1 | 0 |
| O/C=C1/CCC1=[SH+] | 12 |
| C#CCCC(O)=[SH+] | 26 |

| isomer | energy |
|---|---|
| [O-][N+]#C[C@H](Cl)[C@H]1CN1 | 0 |
| O=N/C=C(/Cl)C1CN1 | 3 |
| ON=C=C(Cl)C1CN1 | 9 |

| isomer | energy |
|---|---|
| CNCc1nnc(C)c(=S)[nH]1 | 0 |
| CNCc1nnc(C)c(S)n1 | 6 |
| C=NCC1=NN=C(C)C(S)N1 | 20 |

| isomer | energy |
|---|---|
| C=C(CCl)C(=C)OC | 0 |
| COC(CCl)=C1CC1 | 20 |
| COCCC#CCCl | 20 |
| C=[O+][C-](CCl)C1CC1 | 53 |

| isomer | energy |
|---|---|
| COC(C)(O)C(C)=N | 0 |
| C=C(N)C(C)(O)OC | 6 |
| CO[C@]1(C)O[C@@]1(C)N | 15 |

| isomer | energy |
|---|---|
| CC(=O)/C(=C/CO)C1CC1 | 0 |
| O=C/C=C(\CCO)C1CC1 | 3 |
| OC/C=C(\C1CC1)C1CO1 | 29 |

| isomer | energy |
|---|---|
| C=N/C([SiH2]C)=C(/O)OC | 0 |
| COC1(O)CN=C1[SiH2]C | 4 |
| CO[C@]12CN[C@@]1([SiH2]C)O2 | 22 |
| COC1(O)CN/C1=[SiH]/C | 28 |

| isomer | energy |
|---|---|
| C=CC[SiH](C)OC | 0 |
| COC[C@H]1C[Si@@H]1C | 49 |
| COC/C(C)=[SiH]\C | 60 |